Easiest reactions found, calculated (electronic energies, gas phase; products in contact; ±3 kJ/mol)

Start: CC(C)(O)C(C)([OH2+])OC(F)(F)F
1. CC(C)([OH2+])C(C)(O)OC(F)(F)F; Ea = 5 kJ/mol, ΔE -24 kJ/mol
2. CC(=[OH+])C(C)(C)O.F.O=C(F)F; Ea = 94 kJ/mol, ΔE -51 kJ/mol
3. CC(=[OH+])C(C)(C)O.OC(F)(F)F; Ea = 127 kJ/mol, ΔE -57 kJ/mol

* * *

Start: CC(C)(O)C(C)([OH2+])[SiH3]
1. CC(C)([OH2+])C(C)(O)[SiH3]; Ea = 4 kJ/mol, ΔE -3 kJ/mol
2. CC1(C)[OH+]C1(C)[SiH3].O; Ea = 93 kJ/mol, ΔE 7 kJ/mol

* * *

Start: CC(C)(O)C(C)([OH2+])C(F)(F)F
1. CC(C)([OH2+])C(C)(O)C(F)(F)F; Ea = 5 kJ/mol, ΔE -27 kJ/mol
2. CC1(C)[OH+]C1(C)C(F)(F)F.O; Ea = 104 kJ/mol, ΔE 55 kJ/mol
3. CC(=[OH+])C(C)(C)C(F)(F)F.O; Ea = 112 kJ/mol, ΔE -44 kJ/mol
4. CC(C)(O)C(C)(O)[C+](F)F.F; Ea = 119 kJ/mol, ΔE 116 kJ/mol

* * *

Start: COC(=O)C(C)([OH2+])C(C)(C)O
1. C/[O+]=C(\O)C(C)(O)C(C)(C)O; Ea = 4 kJ/mol, ΔE -18 kJ/mol